Loss of carbon dioxide: 6 computed examples (gas phase, electronic energies; products apart; closed-shell steps only; machine-learned potential)

(reaction energy; kcal/mol)
O=C(O)c1ccc[nH]1 → O=C=O.c1cc[nH]c1: 1.7 ± 0.6
CC(=O)Oc1ccc(CC(=O)O)[nH]1 → CC(=O)Oc1ccc(C)[nH]1.O=C=O: -6.0 ± 0.9
COC(=O)c1ccc(C(=O)O)[nH]1 → COC(=O)c1ccc[nH]1.O=C=O: -0.7 ± 0.8
O=C(O)Cc1ccc[nH]1 → C=C1C=CCN1.O=C=O: 16.4 ± 0.6
O=C(O)Cc1ccc(Br)[nH]1 → Cc1ccc(Br)[nH]1.O=C=O: -4.6 ± 0.7
O=C=NC(=O)O → N#CO.O=C=O: 15.0 ± 0.4